[2+2] cycloaddition: 9 computed examples (gas phase, no zero-point energy; relative to separate molecules; closed-shell steps only)

reaction energy in eV
C=P(C)(C)C.CC1=CC1>>CC12CC1P(C)(C)(C)C2  -1.51 ± 0.03
C=P.CSC1=CC1>>CS[C@@]12CP[C@@H]1C2  -2.35 ± 0.02
C#N.NC1=CC1>>N[C@@]12C[C@@H]1C=N2  -0.54 ± 0.02
C1=CC1.O=COO>>OO[C@@H]1O[C@H]2C[C@@H]12  -0.67 ± 0.01
C=P(C)(C)C.CC#CC1=CC1>>CC1=C(C2=CC2)CP1(C)(C)C  -1.13 ± 0.03
C=P.CC(=O)C1=CC1>>CC(=O)[C@@]12C[C@@H]1CP2  -2.56 ± 0.03
CC=C=NCF.O=C=CC1OO1>>C[C@@H]1/C(=N\CF)C(=O)[C@@H]1C1OO1  -1.27 ± 0.04
C=P.CC(C)C1=CC1>>CC(C)[C@@]12C[C@@H]1CP2  -2.38 ± 0.02
C=P(C)(C)C.FC1=CC1>>CP1(C)(C)CC2CC21F  -1.86 ± 0.03